Easiest reactions found, calculated (gas phase, electronic energies; products apart; closed-shell steps only; from a machine-learned potential, ±2 kJ/mol)

{"reactant": "C[C@@]1(O)CCC[C@@H]1N", "reactions_kj_mol": [{"product": "CC1=CCCC1N.O", "barrier": 290, "reaction_energy": 64, "type": "loss of water"}, {"product": "C=C1CCCC1N.O", "barrier": 293, "reaction_energy": 79, "type": "loss of water"}, {"product": "CC1(O)C=CCC1.N", "barrier": 299, "reaction_energy": 72, "type": "loss of ammonia"}, {"product": "CCCC(N)C(C)=O", "barrier": 355, "reaction_energy": 23}, {"product": "C.NC1CCCC1=O", "barrier": 378, "reaction_energy": 42, "type": "loss of methane"}, {"product": "CCCC(C)(O)C=N", "barrier": 435, "reaction_energy": 53}]}